Isomers, calculated energies in kJ/mol (gas phase, electronic energies; best shapes found; ±2 kJ/mol)

isomer,energy
N/C=C(\C=O)C(F)Br,0
N=C/C(=C\O)C(F)Br,22
NC(Br)/C(C=O)=C\F,49
N=C[C@H](C=O)[C@H](F)Br,57
N=C[C@H](C=O)[C@@H](F)Br,58